Hydrogen transfer between molecules, calculated (gas phase, electronic energies; relative to separate molecules; products in contact; from a machine-learned potential)

barrier, reaction energy in kJ/mol
C/C=C/[N+](=O)[O-].[CH2-][S+](C)C | CC=C=[N+]([O-])[O-].C[S+](C)C | 79 ± 3 | 44 ± 3
O=C(O)CC(F)(F)F.[CH2-][S+](C)C | C[S+](C)C.[O-]/C(O)=C\C(F)(F)F | 27 ± 4 | -34 ± 4
C=C1PC1=N.CCSS | C=C1PC1=[NH2+].CCS[S-] | 73 ± 9 | 57 ± 9
O=C(O)CC(F)(F)F.[CH2-][S+](C)C | C[S+](C)C.O=C([O-])CC(F)(F)F | -62 ± 4 | -120 ± 4
C#CC(F)=S.CC(=O)OP | C=C=C(F)[S-].CC(=O)[O+]=P | 112 ± 9 | 105 ± 9
O=C1NN2CN12.OC/N=C\[SiH3] | OC/[NH+]=C\[SiH3].[O-]C1=NN2CN12 | 23 ± 3 | 10 ± 3